Isomers by computed energy, kcal/mol (electronic energies, gas phase; best shapes found; machine-learned potential, ±0.8 kcal/mol)

isomer,energy
COC(Br)N(CO)C1(C)CC1,0
COCC/C(C)=N\C(Br)OC,3
COC(Br)N(C)C1(OC)CC1,12
C=C[C@@H](C)N(OC)[C@@H](Br)OC,41
COC(Br)N(OC)C1(C)CC1,44